Computed reactions, easiest found (gas phase, electronic energies; relative to the pair in contact; products in contact; ±0.9 kcal/mol)

Reactions of C=[N+]([O-])[O-].FCF

| product | barrier (kcal/mol) | reaction energy (kcal/mol) |
|---|---|---|
| C=[N+]([O-])OCF.[F-] | 34.8 | 16.6 |

* * *

Reactions of C=[N+]([O-])[O-].CC1=CC(=O)C=CC1=O

| product | barrier (kcal/mol) | reaction energy (kcal/mol) |
|---|---|---|
| CC1=CC(=O)C=CC1([O-])C[N+](=O)[O-] | 2.4 | -3.2 |
| CC1=CC(=O)C(C[N+](=O)[O-])C=C1[O-] | 3.2 | -13.2 |
| CC1(C[N+](=O)[O-])C=C([O-])C=CC1=O | 7.1 | -8.4 |
| C=C1C=C([O-])C=CC1=O.C=[N+]([O-])O | 20.3 | 16.2 |
| C=C1C=C([O-])C=CC1=O.C[N+](=O)[O-] | 21.6 | -4.8 |
| CC1=C=C([O-])C=CC1=O.C[N+](=O)[O-] | 32.8 | 28.4 |